Hydrogen shift, carried by another molecule, calculated barrier and reaction energy (electronic energies, gas phase; reactants and products apart; ±0.8 kcal/mol)

(barrier, reaction energy; kcal/mol)
C=CCNCS.NC(O)=C=C=S>>C=CCNCS.N=C(O)C=C=S  50  -7
C[Si@@H]1C2=N[C@@H]21.N=C(O)C(N)O>>C[Si@@H]1C2=N[C@@H]21.NC(=O)C(N)O  30  -15
N=CP1NC1=O.N=NCCO>>N=CP1N=C1O.N=NCCO  16  +7
C#Cc1nc(=N)[nH]o1.CSC1CCS1>>C#Cc1nc(N)no1.CSC1CCS1  31  -21